Computed reactions, easiest found (electronic energies, gas phase; reactants and products apart; closed-shell steps only; machine-learned potential)

**C=C/N=C\C1(O)CCON1**
* C[C@@H]1N=C[C@]2(O)CCON12, activation energy 48.1 ± 2.1 kcal/mol   energy change -21.8 ± 0.7 kcal/mol
**C[C@@]1(N)C[C@@H](CC=O)C1=S**
* C[C@@]1(N)CC2=C1S[C@@H](O)C2, activation energy 45.4 ± 0.7 kcal/mol   energy change 6.6 ± 0.7 kcal/mol
* CC1(N)CC(CC=O)=C1S, activation energy 51.8 ± 0.7 kcal/mol   energy change 3.2 ± 0.7 kcal/mol
* CC(N)(C=S)C/C=C/C=O, activation energy 60.6 ± 0.7 kcal/mol   energy change 1.3 ± 0.7 kcal/mol
* C[C@@]1(N)C[C@H]2C=CO[C@@]21S, activation energy 64.8 ± 0.7 kcal/mol   energy change 38.9 ± 0.7 kcal/mol
* C[C@@]1(N)C[C@@H](/C=C/O)C1=S, activation energy 69.5 ± 0.7 kcal/mol   energy change 8.5 ± 0.7 kcal/mol
* C=C1CC(CC=O)C1=S.N, activation energy 70.6 ± 0.7 kcal/mol   energy change 17.3 ± 0.7 kcal/mol
* CC1(CCCC=O)NC1=S, activation energy 85.8 ± 0.7 kcal/mol   energy change 11.1 ± 0.7 kcal/mol
**C[C@@H]1[C@@H]2[C@@H](F)CCN21**
* CC[C@H]1N=CC[C@@H]1F, activation energy 62.3 ± 2.1 kcal/mol   energy change -21.4 ± 0.6 kcal/mol
**C=CC(N)CF.ON/C=C/S**
* N[C@@H](CF)CC[C@@H](C=S)NO, activation energy 22.3 ± 0.8 kcal/mol   energy change -25.3 ± 0.8 kcal/mol
* C[C@@H]([C@H](N)CF)[C@@H](S)/C=N/O, activation energy 27.4 ± 0.8 kcal/mol   energy change -37.3 ± 0.8 kcal/mol
**C=C(O)OCCl.N=NCCCO**
* NN(CCCO)CC(=O)OCCl, activation energy 13.4 ± 0.9 kcal/mol   energy change -36.8 ± 0.8 kcal/mol
* CC(O)(N/N=C/CCO)OCCl, activation energy 31.6 ± 0.9 kcal/mol   energy change -34.1 ± 0.8 kcal/mol
* CC(O)(OCCl)OCCCN=N, activation energy 44.0 ± 0.8 kcal/mol   energy change -27.2 ± 0.8 kcal/mol
**C#C[C@@H]1C[C@H]1F.C=C(S)C#CCl**
* F[C@@H]1C[C@H]1C1=CC(Cl)=C=C(S)C1, activation energy 25.2 ± 0.8 kcal/mol   energy change -45.1 ± 0.8 kcal/mol
* F[C@@H]1C[C@H]1C1=CCC(S)=C=C1Cl, activation energy 28.2 ± 0.8 kcal/mol   energy change -44.5 ± 0.9 kcal/mol
**C[BH2-]/[N+](C)=C\C(C)C**
* CBN(C)C=C(C)C.[H][H], activation energy 38.8 ± 0.6 kcal/mol   energy change 5.1 ± 0.6 kcal/mol
* C.CBN(C)/C=C/C, activation energy 65.2 ± 0.6 kcal/mol   energy change -12.2 ± 0.6 kcal/mol
* C[BH-]1C(C(C)C)[NH+]1C, activation energy 66.3 ± 0.6 kcal/mol   energy change -3.5 ± 0.6 kcal/mol
**CN(CN)N=C=C=S**
* C=NCN.N#CC=S, activation energy 35.5 ± 0.6 kcal/mol   energy change -19.8 ± 0.6 kcal/mol
* CN1C[NH2+]C([S-])=C=N1, activation energy 38.1 ± 0.6 kcal/mol   energy change 30.8 ± 0.6 kcal/mol